Computed reactions and their energies (electronic energies, gas phase; products apart; ±3 kJ/mol)

reaction, reaction energy (kJ/mol)
N#C[C@@H](N)CN(CBr)[C@H](O)Cl>>Cl.N#CC(N)CN(C=O)CBr,-21
N#C[C@@H](N)CN(CBr)[C@H](O)Cl>>N#CC(N)CNCBr.O=CCl,39
N#C[C@@H](N)CN(CBr)[C@H](O)Cl>>C=C(N)C#N.OC(Cl)NCBr,52